[R]C1=CC(=O)OC1=O with silane (addition): calculated barriers against R (gas phase, electronic energies; relative to separate molecules; lowest routes found; ±3 kJ/mol)

R = 2-oxopropyl: CC(=O)CC1=CC(=O)OC1=O.[SiH4] → CC(=O)CC1=CC(=O)OC1O[SiH3]

| R | barrier (kJ/mol) | reaction energy (kJ/mol) |
|---|---|---|
| methoxy | 167 | -137 |
| chloro | 167 | -140 |
| propynyl | 167 | -135 |
| 2-oxopropyl | 171 | -133 |
| 2-thienyl | 173 | -130 |